[R]C1=CC(=O)NC1=O with hydroxyborane (addition): calculated barriers for 5 substituents R (gas phase, electronic energies; relative to separate molecules; closed-shell steps only; lowest routes found; ±0.8 kcal/mol)

R = methylthio: BO.CSC1=CC(=O)NC1=O → CSC1C=C(OBO)NC1=O

barrier, kcal/mol
BO.CSC1=CC(=O)NC1=O → CSC1C=C(OBO)NC1=O: 59.8
BO.C[Si](C)(C)C1=CC(=O)NC1=O → C[Si](C)(C)C1C=C(OBO)NC1=O: 60.0
BO.O=C1C=C(Cl)C(=O)N1 → O=C1NC(OBO)=CC1Cl: 60.4
BO.O=C1C=CC(=O)N1 → O=C1CC=C(OBO)N1: 61.0
BO.O=C1C=C(CO)C(=O)N1 → O=C1NC(OBO)=CC1CO: 62.0